Calculated relative energies of isomers, eV (gas phase, electronic energies; best shapes found; machine-learned potential, ±0.03 eV)

[NH+]#CCc1ccncc1  0.00
[NH+]#C/C=C1\C=CN=CC1  0.63
C=c1cc[n+](=C=N)cc1  0.79
[NH+]#CCc1c[c-][nH+]cc1  1.81